Easiest reactions found, calculated (gas phase, electronic energies; products apart; closed-shell steps only; from a machine-learned potential)

reaction, reaction energy, barrier (kJ/mol)
C/C=C1\C(SC)N1S>>CCC1=[N+]([S-])C1SC  16 ± 2  137 ± 2
C/C=C1\C(SC)N1S>>C=C/C(CSC)=N\S  -118 ± 2  160 ± 9
C/C=C1\C(SC)N1S>>C=S.CCC1=CN1S  222 ± 2  267 ± 2
CCC1CCN([SiH2]C)CC1=O>>CCC1CCN([SiH2]C)C=C1O  32 ± 3  290 ± 3
CCC1CCN([SiH2]C)CC1=O>>CCC(=C=O)CCN(C)[SiH2]C  111 ± 3  363 ± 3
CCC1CCN([SiH2]C)CC1=O>>C=CC(CC)C(=O)CN[SiH2]C  52 ± 3  379 ± 9